Computed barriers for different R in [R]c1ccco1 with methanethiol (addition) (gas phase, no zero-point energy; relative to separate molecules; closed-shell steps only; lowest routes found; ±0.7 kcal/mol)

R = oxiranyl: CS.c1coc(C2CO2)c1 → SC[C@]1([C@H]2CO2)C=CCO1

| R | barrier (kcal/mol) | reaction energy (kcal/mol) |
|---|---|---|
| hydroxy | 56.8 | -11.0 |
| phenoxy | 59.3 | -12.6 |
| amino | 59.4 | -9.2 |
| 4-fluorophenyl | 61.6 | -0.8 |
| hydroxymethyl | 62.7 | -6.0 |
| silyl | 62.7 | 0.5 |
| oxiranyl | 63.0 | -5.1 |
| difluoromethyl | 63.0 | -8.2 |